Loss of formaldehyde, calculated (gas phase, no zero-point energy; products apart; closed-shell steps only; machine-learned potential)

barrier, reaction energy in kcal/mol
- CON/C=C(\C)[SiH3] → C=O.CC([SiH3])C=N: 30.8 ± 0.5, -23.5 ± 0.5
- C/C(CCO)=N\CN → C=C(C)NCN.C=O: 33.8 ± 0.6, +24.7 ± 0.6
- COC/C=N/OC(=O)CCC#N → C=CNOC(=O)CCC#N.C=O: 57.3 ± 0.8, +16.8 ± 0.8
- C=CC1(CO)CO1 → C/C=C1/CO1.C=O: 57.8 ± 0.3, +29.0 ± 0.3
- C[Si](C)(C)CC(F)C=O → C=O.C[Si](C)(C)/C=C/F: 77.3 ± 0.7, +29.9 ± 0.6
- CN1CCOC=C1CO → C=O.CN1C=COCC1: 79.2 ± 0.6, +21.1 ± 0.6
- CCN(COC)NCO → C=O.CCN(N)COC: 79.3 ± 0.6, +20.6 ± 0.6
- CC1(C#CCO)CN1 → C#CC1(C)CN1.C=O: 82.0 ± 0.6, +19.8 ± 0.6
- OCCN(O)CBr → C=O.CN(O)CBr: 87.9 ± 2.1, +18.8 ± 0.5
- CCC(CC)(CN)CO → C=O.CCC(CC)CN: 89.9 ± 0.6, +19.0 ± 0.6
- CC(=O)O/N=C/CCO → C/C=N/OC(C)=O.C=O: 95.4 ± 0.6, +20.4 ± 0.6
- C#CCCC(=O)O/N=C/CO → C#CCCC(=O)ON=C.C=O: 99.2 ± 0.8, +22.2 ± 0.8
- COc1ccc(/C=N/OC(C)=O)cc1 → C=O.CC(=O)O/N=C/c1ccccc1: 107.0 ± 1.0, +13.8 ± 1.0
- COC(=O)C(F)COC(C)=O → C=O.CC(=O)OCC(F)[C]O: 107.2 ± 0.8, +82.5 ± 0.8
- COC(=O)CC(F)Cl → C=O.O[C]CC(F)Cl: 108.6 ± 0.6, +90.5 ± 0.6